Loss of hydrogen chloride, calculated barrier and reaction energy (gas phase, no zero-point energy; products apart; closed-shell steps only; machine-learned potential, ±0.6 kcal/mol)

barrier, reaction energy in kcal/mol
C=C(C)C(Cl)(Cl)NN → C=C(C)/C(Cl)=N/N.Cl: 18.4, -1.8
F[C@]1(Cl)N[C@H]2CN21 → Cl.FC1=NCC=N1: 21.0, -33.5
O=C1OCC=NC1Cl → Cl.O=c1cncco1: 41.2, 5.5
CC[C@H]1C=N[C@@H](Cl)C1 → CCC1C=CN=C1.Cl: 50.1, 16.9
CC/C=C(\C)[C@H](F)[C@H](C)Cl → C=CC(F)/C(C)=C/CC.Cl: 59.9, 20.2
CC/C=C(\C)[C@H](F)[C@H](C)Cl → C/C=C(F)\C(C)=C\CC.Cl: 62.8, 18.2